Loss of ethylene, calculated (gas phase, no zero-point energy; products apart; closed-shell steps only)

(barrier, reaction energy; kcal/mol)
C#C[C@@]1(CC)ON[C@H]1C → C=C.C=C=C1ONC1C: 60.4 ± 0.7, 29.1 ± 0.7
C=CC(CC)(NC)PC → C=C.CC/C(NC)=P\C: 83.3 ± 0.8, 14.1 ± 0.6
CCC(O)(Cl)/C(C)=N\O → C/C(NO)=C(/O)Cl.C=C: 70.2 ± 0.6, 43.4 ± 0.7
CCC(=C=CF)C(C)C → C=C.CC(C)C#CCF: 57.6 ± 0.7, 26.4 ± 0.6
CCC/N=N/C1=C(C)C(N)C1 → C=C.C=NNC1=C(C)C(N)C1: 58.1 ± 0.8, 28.2 ± 0.8
C=C=C(Cl)/C(C)=N\CC → C=C.C=C=C(Cl)C(C)=N: 69.4 ± 0.6, 17.1 ± 0.6
CCC(C)(CO)N=N → C/C(CO)=N\N.C=C: 49.6 ± 0.6, 19.7 ± 0.6
CCN1CCC1(C)C → C=C.CC1(C)CCN1: 70.5 ± 0.6, 23.6 ± 0.6
O=C1PCCS1 → C=C.S=C1OP1: 65.3 ± 0.5, 57.0 ± 0.4
C=CC(CC)C(=C)Br → C=C.C=C(Br)/C=C/C: 56.3 ± 0.6, 21.1 ± 0.6
C=CC(C)(S)CCOC → C=C.COCCC(C)=S: 95.2 ± 2.1, 19.3 ± 0.6
CCC1(C#CO)COB1C → C=C.CB1OCC1=C=CO: 55.9 ± 0.8, 19.0 ± 0.8